Calculated reactions, lowest barriers found (electronic energies, gas phase; reactants and products apart; closed-shell steps only; machine-learned potential, ±0.03 eV)

Reactions of COCCOCOC.NN

| product | barrier (eV) | reaction energy (eV) |
|---|---|---|
| CO.COCCOCNN | 3.00 | -0.12 |
| COCCNN.COCO | 3.41 | -0.28 |

Reactions of C=CCCOCOC.NN

| product | barrier (eV) | reaction energy (eV) |
|---|---|---|
| COCOCCC(C)NN | 2.25 | -1.06 |
| COCOCCCCNN | 2.36 | -0.92 |